Reactions found by calculation (gas phase, no zero-point energy; relative to separate molecules; products apart, ions in contact; closed-shell steps only; ±0.03 eV)

CCOC[NH:3]S.O1N2SC2[C:2]1=[S:1] → CCOC[N:3](S)[C@@:2]1([SH:1])ON2S[C@@H]21 (addition): broken N3–H4; formed S1–H4, C2–N3; activation energy 1.14 eV   energy change -0.43 eV

CCOCN[SH:3].S=[C:1]1C2SN2[O:2]1 → CCOCN[S:3][C:1](=S)C1SN1[OH:2] (two become one): broken C1–O2, S3–H4; formed C1–S3, O2–H4; activation energy 1.22 eV   energy change -1.26 eV

C1C[N:4]=C2C1[CH2:1][CH2:2][NH:3]2 → C1C[NH:4]C(=[NH:3])C1[CH:1]=[CH2:2] (rearrangement): broken C1–H5, C2–N3; formed N4–H5; activation energy 3.72 eV   energy change 0.31 eV

C1C[CH:3]2[CH2:2][CH2:1]N=[C:4]2N1 → C1C[C:3](=[CH2:2])[CH:4](N=[CH2:1])N1 (rearrangement): broken C1–C2, C3–H5; formed C4–H5; activation energy 4.11 eV   energy change 1.22 eV

C1CC2C(=N1)[NH:3][CH2:2][CH2:1]2 → C1CC([CH3:1])C([N:3]=[CH2:2])=N1 (rearrangement): broken C1–C2, N3–H4; formed C1–H4; activation energy 4.75 eV   energy change 0.59 eV

CC([CH:1](C=[N+](C)C)C(F)F)=[O:2] → C/C(=[C:1](\C=[N+](C)C)C(F)F)[OH:2] ([1,3] hydrogen shift): broken C1–H3; formed H3–O2; activation energy 2.36 eV   energy change -0.04 eV

CC(=O)[CH:1](C=[N+](C)C)[CH:2](F)[F:3] → CC(=O)/[C:1](C=[N+](C)C)=[CH:2]/F.[FH:3] (loss of hydrogen fluoride): broken C1–H4, C2–F3; formed F3–H4; activation energy 2.59 eV   energy change 0.36 eV

C[N+](C)=CC(C([CH3:1])=[O:2])C(F)F → C[N+](C)=CC(C(=[CH2:1])[OH:2])C(F)F ([1,3] hydrogen shift): broken C1–H3; formed O2–H3; activation energy 3.13 eV   energy change 0.40 eV

C[N+](C)=[CH:1]C(C(F)F)[C:3](=O)[CH3:2] → CN(C)[C@@H:1]([C@H](C(F)F)[C:3]#[O+])[CH3:2] ([1,3] shift of a group): broken C2–C3; formed C1–C2; activation energy 3.21 eV   energy change 1.73 eV

C[N+](C)=[CH:2][CH:1]([CH:3](F)F)[C:4](C)=[O:5] → C[N+](C)=[C:2]1[CH2:1][C:4](C)([CH:3](F)F)[O:5]1 (rearrangement): broken C1–C3, C2–H6; formed C1–H6, C2–O5, C3–C4; activation energy 4.21 eV   energy change -0.05 eV

CS/C(=C/[CH2:1]C)C(C)=[NH:2] → CSC(/C=[CH:1]/C)=C(\C)[NH2:2] ([1,5] hydrogen shift): broken C1–H3; formed N2–H3; activation energy 1.36 eV   energy change -0.06 eV

CS/C(=C/[CH2:1]C)C(C)=[NH:2] → CSC(/C=[CH:1]\C)=C(\C)[NH2:2] ([1,5] hydrogen shift): broken C1–H3; formed N2–H3; activation energy 1.46 eV   energy change -0.06 eV

CS/C(C(C)=[NH:3])=[CH:2]/C[CH3:1] → CS/C(=C(\C)[NH2:3])[CH:2]1C[CH2:1]1 (rearrangement): broken C1–H4; formed C1–C2, N3–H4; activation energy 2.59 eV   energy change 0.38 eV

CS/[C:3](C(C)=N)=[CH:2]/[CH2:1]C → CS[C@@:3]1(C(C)=N)[C@@H:1](C)[CH2:2]1 (rearrangement): broken C1–H4; formed C1–C3, C2–H4; activation energy 2.76 eV   energy change 0.23 eV

CS/C(=C/[CH2:2][CH3:1])C(C)=[NH:3] → CS/C(C=[CH2:2])=C(\C)[NH:3][CH3:1] ([1,5] shift of a group): broken C1–C2; formed C1–N3; activation energy 3.27 eV   energy change 0.41 eV

CC/C=C(/SC)[C:1]([CH3:2])=[NH:3] → CC/C=C(/SC)[C:1]#[N:3].[CH4:2] (loss of methane): broken C1–C2, N3–H4; formed C2–H4; activation energy 4.38 eV   energy change 0.17 eV

C[C@]1([SH:1])CC[C@@H](ON)[C@H](O)[NH:2]1 → C[C@]1([S-:1])CC[C@@H](ON)[C@H](O)[NH2+:2]1 ([1,3] hydrogen shift): broken S1–H3; formed N2–H3; activation energy 1.51 eV   energy change 0.71 eV

C/C=C/[C:1](F)(C=[NH:2])[C:3](=O)[CH2:4]C → C/C=C/[C:1](F)=C\[NH2:2].C[CH:4]=[C:3]=O (fragmentation): broken C1–C3, C4–H5; formed N2–H5; activation energy 2.29 eV   energy change 1.25 eV

CCC(=O)C(F)(/[CH:2]=C/[CH3:1])[CH:3]=[NH:4] → CCC(=O)[C@]1(F)[C@@H:2](C=[CH2:1])[C@@H:3]1[NH2:4] (rearrangement): broken C1–H5; formed C2–C3, N4–H5; activation energy 3.08 eV   energy change 0.48 eV

C/C=C/[C:1](C(=O)CC)([F:2])[CH:3]=N → C/C=C/[C:1](C(=O)CC)=[C:3]=N.[FH:2] (loss of hydrogen fluoride): broken C1–F2, C3–H4; formed F2–H4; activation energy 3.11 eV   energy change 0.46 eV